Calculated start, saddle point and product (gas phase, electronic energies; ±3 kJ/mol)

CCC1=CCSO1 → CCC(=O)C1CS1 ([1,3] shift of a group)

15
reactant, positions in Å
C -0.078 -2.219 0.493
C 0.141 -0.848 1.128
C 0.281 0.232 0.112
C -0.501 1.286 -0.118
C -0.084 2.147 -1.277
S 1.513 1.408 -1.737
O 1.369 0.067 -0.705
H 0.755 -2.477 -0.157
H -0.989 -2.226 -0.103
H -0.162 -2.985 1.261
H -0.691 -0.591 1.783
H 1.046 -0.864 1.737
H -1.387 1.492 0.459
H -0.793 2.105 -2.105
H 0.074 3.188 -0.997

15
transition state, 160 kJ/mol above the reactant
C -0.273 -2.226 0.414
C 0.023 -0.904 1.110
C 0.566 0.124 0.134
C -0.111 1.380 0.012
C -0.001 2.120 -1.262
S 1.672 2.022 -1.893
O 1.513 -0.175 -0.602
H 0.617 -2.592 -0.093
H -1.062 -2.108 -0.327
H -0.595 -2.972 1.138
H -0.863 -0.515 1.609
H 0.793 -1.048 1.870
H -0.843 1.676 0.750
H -0.726 1.755 -1.995
H -0.217 3.178 -1.089

15
product, -58 kJ/mol relative to the reactant
C 0.077 -2.340 0.731
C 0.018 -0.840 0.947
C -0.052 -0.056 -0.339
C -0.010 1.440 -0.187
C -0.095 2.274 -1.402
S 1.570 2.189 -0.695
O -0.132 -0.576 -1.427
H 0.964 -2.608 0.161
H -0.788 -2.685 0.169
H 0.105 -2.863 1.684
H -0.854 -0.555 1.545
H 0.885 -0.477 1.504
H -0.400 1.838 0.740
H -0.215 1.743 -2.335
H -0.578 3.235 -1.316

Changing bonds at start, saddle and product (Å; atoms numbered as listed): S6–O7 1.70, 2.55, 3.33; C4–S6 2.59, 2.69, 1.82


C/N=C(\O)C(=C=C=O)NN → C/N=C([O-])/C(C=C=O)=[NH+]\N ([1,4] hydrogen shift)

17
reactant, positions in Å
C -1.669 -0.699 2.067
N -0.702 -0.728 0.981
C -0.380 0.370 0.428
O -0.870 1.565 0.780
C 0.629 0.447 -0.683
C 0.999 1.712 -1.054
C 1.789 2.281 -1.899
O 2.452 2.936 -2.606
N 1.116 -0.664 -1.242
N 0.881 -2.008 -0.885
H -2.445 -1.431 1.854
H -1.169 -1.011 2.983
H -2.120 0.278 2.220
H -0.395 2.217 0.224
H 1.867 -0.538 -1.899
H 0.242 -2.390 -1.576
H 0.363 -1.969 -0.006

17
transition state, 48 kJ/mol above the reactant
C -1.695 -0.745 2.062
N -0.750 -0.765 0.956
C -0.402 0.382 0.481
O -0.744 1.577 0.821
C 0.594 0.420 -0.669
C 0.857 1.761 -0.960
C 1.647 2.353 -1.813
O 2.322 2.963 -2.533
N 1.093 -0.642 -1.254
N 0.919 -1.971 -0.833
H -2.484 -1.471 1.867
H -1.184 -1.053 2.975
H -2.134 0.239 2.220
H 0.041 2.192 -0.069
H 1.806 -0.519 -1.956
H 0.430 -2.454 -1.580
H 0.272 -1.901 -0.029

17
product, +18 kJ/mol relative to the reactant
C -1.658 -0.930 2.072
N -0.714 -0.787 0.976
C -0.503 0.447 0.579
O -0.954 1.544 0.960
C 0.496 0.537 -0.578
C 0.825 1.885 -0.937
C 1.729 2.224 -1.838
O 2.527 2.507 -2.623
N 1.002 -0.486 -1.212
N 0.894 -1.823 -0.826
H -2.406 -1.679 1.811
H -1.136 -1.287 2.962
H -2.156 0.009 2.309
H 0.277 2.642 -0.386
H 1.665 -0.332 -1.958
H 0.482 -2.324 -1.606
H 0.216 -1.783 -0.020

Changing bonds at start, saddle and product (Å; atoms numbered as listed): O4–H14 0.98, 1.34, 2.13; C6–H14 1.96, 1.28, 1.09


C=C(C)C(CF)=C(C)C → C=C(C)C(=C)C(C)(C)F ([1,3] shift of a group)

22
reactant, positions in Å
C -1.707 0.405 1.603
C -1.013 -0.427 0.825
C -1.552 -1.757 0.380
C 0.377 -0.106 0.390
C 1.433 -0.610 1.322
F 1.475 0.184 2.472
C 0.642 0.558 -0.748
C -0.448 1.009 -1.676
C 2.017 0.923 -1.231
H -2.703 0.152 1.943
H -1.290 1.350 1.919
H -0.884 -2.567 0.680
H -1.621 -1.792 -0.709
H -2.537 -1.949 0.801
H 1.203 -1.622 1.655
H 2.429 -0.598 0.890
H -1.439 0.742 -1.317
H -0.300 0.574 -2.666
H -0.412 2.093 -1.801
H 2.211 0.455 -2.197
H 2.814 0.648 -0.549
H 2.070 2.002 -1.389

22
transition state, 245 kJ/mol above the reactant
C -1.627 -0.257 1.815
C -0.972 -0.795 0.782
C -1.577 -1.843 -0.106
C 0.419 -0.379 0.464
C 1.353 -0.236 1.464
F 1.139 1.822 1.079
C 0.703 0.486 -0.607
C -0.403 1.097 -1.396
C 2.061 0.684 -1.187
H -2.629 -0.577 2.066
H -1.176 0.525 2.409
H -0.994 -2.764 -0.063
H -1.577 -1.518 -1.148
H -2.602 -2.062 0.185
H 1.083 -0.477 2.484
H 2.384 0.006 1.279
H -1.353 1.051 -0.873
H -0.489 0.578 -2.354
H -0.155 2.136 -1.605
H 2.064 0.200 -2.168
H 2.855 0.249 -0.593
H 2.255 1.742 -1.330

22
product, -15 kJ/mol relative to the reactant
C -1.587 0.176 1.824
C -0.986 -0.596 0.915
C -1.673 -1.776 0.292
C 0.413 -0.339 0.458
C 1.363 -1.253 0.669
F 0.332 2.013 0.532
C 0.675 0.939 -0.316
C -0.240 1.037 -1.523
C 2.122 1.157 -0.700
H -2.597 -0.043 2.145
H -1.089 1.026 2.262
H -1.119 -2.696 0.481
H -1.726 -1.659 -0.793
H -2.684 -1.892 0.681
H 1.137 -2.171 1.193
H 2.382 -1.117 0.338
H -1.281 0.969 -1.214
H -0.022 0.231 -2.223
H -0.085 1.992 -2.022
H 2.456 0.398 -1.405
H 2.763 1.140 0.178
H 2.210 2.132 -1.175

Bond lengths, start to saddle to product (Å; atoms in order): C5–F6 1.40, 2.10, 3.43; F6–C7 3.35, 2.20, 1.41